Calculated relative energies of isomers, kcal/mol (gas phase, electronic energies; best shapes found; machine-learned potential, ±0.5 kcal/mol)

CCCC(C)(O)CC=O < CCC[C@@]1(C)C[C@@H](O)O1 < CCCC(C)(O)/C=C/O
0.0, 10.2, 10.3

---

CC[C@@H]1[C@@H](C)[C@@H](F)C[C@@H]1C < C[C@@H]1CC[C@@H](F)C[C@H](C)C1 < C=C[C@@H](F)C[C@H](C)CCC
0.0, 0.5, 19.1